Computed activation energies (gas phase, no zero-point energy; closed-shell steps only)

Start: CC(=O)OCC(Br)CO
* C=C(Br)CO.CC(=O)O, barrier 54.7 ± 0.6 kcal/mol  (loss of acetic acid)
* CC(=O)OC(CO)CBr, barrier 61.9 ± 0.7 kcal/mol
* C=C(Br)COC(C)=O.O, barrier 73.0 ± 0.6 kcal/mol  (loss of water)
* C=C=O.OCC(Br)CO, barrier 80.7 ± 0.6 kcal/mol  (loss of ketene)
* CC(=O)OCC(Br)C=O.[H][H], barrier 94.0 ± 0.6 kcal/mol  (loss of hydrogen)
* C=O.CC(=O)OCCBr, barrier 99.7 ± 0.6 kcal/mol  (loss of formaldehyde)
* C[C]O.O=CC(Br)CO, barrier 108.5 ± 0.7 kcal/mol

Start: NC(=O)C(CO)Cc1cccs1
* N=C(O)C(CO)Cc1cccs1, barrier 49.1 ± 0.8 kcal/mol  ([1,3] hydrogen shift)
* C=C(Cc1cccs1)C(N)=O.O, barrier 68.2 ± 0.9 kcal/mol  (loss of water)
* N=C1O[C@@H]2C=CS[C@H]2C[C@@H]1CO, barrier 79.4 ± 0.9 kcal/mol
* NC(=O)[C@@H]1C[C@]2(C=CCS2)[C@H]1O, barrier 82.4 ± 0.8 kcal/mol
* N=C=O.OCCCc1cccs1, barrier 89.4 ± 0.8 kcal/mol  (loss of isocyanic acid)
* C=O.NC(=O)CCc1cccs1, barrier 95.0 ± 0.8 kcal/mol  (loss of formaldehyde)

Start: COCCC(CO)C(=O)O
* C=O.COCCC=C(O)O, barrier 48.0 ± 0.4 kcal/mol  (loss of formaldehyde)
* C=C(CCOC)C(=O)O.O, barrier 59.9 ± 0.4 kcal/mol  (loss of water)
* COCCC(CO)=C(O)O, barrier 80.7 ± 0.4 kcal/mol  ([1,3] hydrogen shift)
* COCCCCO.O=C=O, barrier 81.8 ± 0.4 kcal/mol  (loss of carbon dioxide)
* C=O.COCCCC(=O)O, barrier 95.5 ± 0.4 kcal/mol  (loss of formaldehyde)
* COCCCC(O)C(=O)O, barrier 111.2 ± 0.4 kcal/mol

Start: COCC(CO)Cc1ccc(C#N)cc1
* COC[C@@H]1CO[C@@H]2C=C(C#N)C=C[C@H]2C1, barrier 85.8 ± 1.1 kcal/mol
* C=O.COCCCc1ccc(C#N)cc1, barrier 95.4 ± 1.1 kcal/mol  (loss of formaldehyde)